Isomers, calculated energies in kJ/mol (electronic energies, gas phase; best shapes found; machine-learned potential, ±2 kJ/mol)

| isomer | energy |
|---|---|
| CC(=S)B1CCOC1 | 0 |
| C=C(S)B1CCOC1 | 11 |
| C[B-]1(C#[S+])CCOC1 | 71 |
| CC(=S)[BH-]1CC=[O+]C1 | 122 |

---

| isomer | energy |
|---|---|
| CSC(=O)OCN | 0 |
| CNOC(=O)SC | 162 |
| CNOC(=S)OC | 250 |
| CSC1(O)ON1C | 273 |

---

| isomer | energy |
|---|---|
| ClC1C=C(Br)CO1 | 0 |
| ClC1=C(Br)COC1 | 23 |
| ClC1=C(CBr)OC1 | 105 |
| ClCC1=C(Br)CO1 | 111 |
| ClC(Br)=C1COC1 | 118 |

---

| isomer | energy |
|---|---|
| COc1ccc(/C=C(\N)C2CC2)cc1 | 0 |
| CC[C@@H]1C(=N)[C@H]1c1ccc(OC)cc1 | 57 |
| COC1=CC/C(=C\C(=N)C2CC2)C=C1 | 108 |

---

| isomer | energy |
|---|---|
| B/C=C1/CNC1=C(C)C | 0 |
| CC1(C)[BH2-]C=C2C[NH+]=C21 | 55 |
| BCC12CN1C2=C(C)C | 120 |

---

| isomer | energy |
|---|---|
| COC1=CC(NC=S)SC1 | 0 |
| COC(/C=C1/N=CS1)CS | 136 |
| COC(CS)c1[c-][nH+]cs1 | 161 |
| COC(C#CNC=S)CS | 177 |